Computed reactions, easiest found (electronic energies, gas phase; products apart; ±0.6 kcal/mol)

product, reaction energy, barrier (kcal/mol)

COc1ccc(C(C)(O)O)cc1
COc1ccc(C(C)=O)cc1.O	4.6	43.4
CC(=O)O.COc1ccccc1	-0.8	75.8
C.COc1ccc(C(=O)O)cc1	-6.6	79.0

C#CCC(O)(O)Cl
C#CCC(=O)O.Cl	-2.6	24.0
C#CCC(=O)Cl.O	6.6	46.4
C=C=C.O=C(O)Cl	3.9	47.0

O=CCC(O)(O)c1ccncc1
C=CO.O=C(O)c1ccncc1	8.4	33.9
O[C@H]1C[C@@](O)(c2ccncc2)O1	11.9	56.6
C=COC1C=NC=CC1=C(O)O	44.8	62.6

C=C(C)CC(O)(O)SC
C=C(C)CC(=O)O.CS	-3.3	36.1
C=C(C)CC(=O)SC.O	-2.3	42.0
C=C(C)C=C(O)O.CS	17.9	55.4
C=C(C)C.CSC(=O)O	-6.2	83.3
CC1(C)CSC(O)(O)C1	-18.6	89.0

N#CCCC(O)O
N#CCCC=O.O	11.5	48.9
N=C1CCC(O)O1	-2.6	64.0
N#CC/C=C/O.O	20.5	72.3
CCC#N.O=CO	1.4	83.1
C=C(O)O.C=C=N	48.6	83.1
N=C=CCC(O)O	27.4	93.3

CC(O)(O)CCF
CC(=O)CCF.O	10.0	43.8
C=CC(C)(O)O.F	15.8	63.7
C=C(O)CCF.O	21.2	69.9
C/C(O)=C/CF.O	19.3	72.4
CC1(O)CCO1.F	23.2	75.0
CC(=O)O.CCF	-0.6	81.8

COC(O)(O)CCF
CO.O=C(O)CCF	2.8	39.5
COC(=O)CCF.O	-1.7	41.9
CO/C(O)=C/CF.O	22.7	64.2
C=CC(O)(O)OC.F	17.8	65.8
CO.OC(O)=CCF	26.4	71.1
CCF.COC(=O)O	-4.7	80.1

NC(=O)C(O)(O)CCO
NC1(O)OCCC1(O)O	8.8	44.6
NC(=O)C(=O)CCO.O	11.6	48.5
N=C(O)C(O)(O)CCO	14.4	51.9
CCO.NC(=O)C(=O)O	4.0	84.8

CSCC(O)(O)NC(C)=O
CC(=N)O.CSCC(=O)O	11.8	17.4
CSCC(=O)NC(C)=O.O	7.2	47.7
CSC/C(O)=N/C(C)=O.O	11.9	50.4
CSCC(=O)NC(C)(O)O	-1.6	54.0

CP(C)C(O)(O)CC#N
C=C=N.CP(C)C(=O)O	23.6	44.7
CP(C)C(=O)CC#N.O	8.8	45.3
CP(C)/C(O)=C/C#N.O	14.4	63.2
CP(C)C(O)(O)C=C=N	25.9	92.0

C#CCC(O)(O)c1ccc(C)cc1
C#CCC(=O)c1ccc(C)cc1.O	7.7	46.0

OC(O)(Cl)CC1CCC1
Cl.O=C(O)CC1CCC1	-5.3	18.8
O.O=C(Cl)CC1CCC1	3.2	44.0
O.O/C(Cl)=C\C1CCC1	22.2	79.7
CC1CCC1.O=C(O)Cl	4.4	85.2